Isomers, calculated energies in kcal/mol (gas phase, electronic energies; best shapes found; ±0.8 kcal/mol)

COCCC(=N)CC(=O)CO  0.0
COCC[C@@]12C[C@@H](CO1)ON2  36.5
COCCC1=CC(CO)ON1  41.8
COCCC(/C=C\CO)=[NH+]/[O-]  47.8
COCC[C@@H]1NO[C@H]2CO[C@@H]12  52.7
COCCC1=CC(CO)[OH+][N-]1  86.6

CC1=CC=C[SiH2]C(C)(Cl)C1  0.0
C#C[SiH2]C(C)(Cl)CC(=C)C  28.8
CC1(C)C=C=[SiH]C(C)(Cl)C1  54.0